Isomers, calculated energies in eV (gas phase, no zero-point energy; best shapes found; from a machine-learned potential)

isomer,energy
CC#CCC(=O)O/N=C/C(=O)O,0.00
C/C(=C1\CC1=O)C(N=O)C(=O)O,1.64 ± 0.04
CC#CCC(=O)ON=C=C(O)O,1.94 ± 0.04
CC1=C=CC(O/N=C/C(=O)O)O1,2.17 ± 0.04

isomer,energy
CNSC(=O)OC=O,0.00
C=NOCOC(O)=S,1.67 ± 0.02
CN1OCOC(=O)S1,1.77 ± 0.02

isomer,energy
NO[C@@H](F)C[C@@](N)(F)Cl,0.00
NO[C@@H](F)[C@@](N)(F)CCl,0.11 ± 0.03
NO[C@@H](F)[C@](N)(Cl)CF,0.31 ± 0.03
NO[C@@H](F)[C@@]([NH3+])(F)[CH-]Cl,2.98 ± 0.03

isomer,energy
C=C(C)CCF,0.00
C[C@H]1C[C@@H](F)C1,0.06 ± 0.02
CC1(CF)CC1,0.23 ± 0.02
CC1(C)CC1F,0.30 ± 0.02